Computed reactions and their energies (gas phase, electronic energies; relative to separate molecules; ±0.7 kcal/mol)

C/[N:3]=C(\N=N)[SH:4].ClC1[N:1]=[N:2]1>>C[N:3](C(N=N)=[S:4])[N:2]1C(Cl)[NH:1]1
broken S4-H5; formed N1-H5, N2-N3
energy change -1 kcal/mol

ClC1[N:1]=[N:2]1.N=N/[C:4](S)=N\[CH3:3]>>N=N[C@:4](S)(N=[CH2:3])[N:2]1[C@H](Cl)[NH:1]1
broken C3-H5; formed N1-H5, N2-C4
energy change -6 kcal/mol